Calculated reactions, lowest barriers found (gas phase, no zero-point energy; reactants and products apart; ±0.5 kcal/mol)

Reactions of O=COc1ccccc1.c1c[nH]cn1
→ O=CO[C@@]12C=C[C@@H](C=C1)[C@H]1N=CN[C@H]12: activation energy 43 kcal/mol, ΔE 16 kcal/mol  ([4+2] cycloaddition)
→ O=CO[C@@]12C=C[C@@H](C=C1)[C@H]1NC=N[C@H]12: activation energy 45 kcal/mol, ΔE 18 kcal/mol  ([4+2] cycloaddition)
→ O=COC1=C[C@H]2C=C[C@@H]1[C@@H]1N=CN[C@H]21: activation energy 45 kcal/mol, ΔE 18 kcal/mol  ([4+2] cycloaddition)

Reactions of C#CCC=O.C1=CCC=C1
→ O=CCC1=C[C@H]2C=C[C@@H]1C2: activation energy 21 kcal/mol, ΔE -33 kcal/mol  ([4+2] cycloaddition)
→ C#CCC(O)C1C=CC=C1: activation energy 27 kcal/mol, ΔE -17 kcal/mol  (addition)
→ O=CC=C=CC1CC=CC1: activation energy 29 kcal/mol, ΔE -26 kcal/mol  (addition)
→ O=CC=C=CC1C=CCC1: activation energy 30 kcal/mol, ΔE -26 kcal/mol  (addition)
→ C=C(CC=O)C1C=CC=C1: activation energy 34 kcal/mol, ΔE -38 kcal/mol  (addition)
→ O=CC/C=C/C1C=CC=C1: activation energy 36 kcal/mol, ΔE -37 kcal/mol  (addition)
→ C#CCC(=O)C1C=CCC1: activation energy 37 kcal/mol, ΔE -25 kcal/mol  (addition)
→ C#CCCOC1C=CC=C1: activation energy 44 kcal/mol, ΔE -1 kcal/mol  (addition)

Reactions of C#N.CC(=O)c1ccco1
→ CC(=O)[C@]12C=C[C@H](C=N1)O2: activation energy 36 kcal/mol, ΔE 18 kcal/mol  ([4+2] cycloaddition)
→ CC(=O)C1(C#N)C=CCO1: activation energy 49 kcal/mol, ΔE 1 kcal/mol  (addition)
→ CC(=O)c1ccc(C=N)o1: activation energy 100 kcal/mol, ΔE -13 kcal/mol  (addition)

Reactions of COc1ccco1.O.S
→ COC1(S)C=CCO1.O: activation energy 30 kcal/mol, ΔE -4 kcal/mol